Isomers, calculated energies in kcal/mol (electronic energies, gas phase; best shapes found)

CC(=N)N1[C@@H]2C[C@H](O)[C@H]1N2 < C=C(N)N1[C@@H]2C[C@H](O)[C@H]1N2 < C=C(N)[N-][C@@H]1[NH+]=CC[C@@H]1O < C=C(N)[N-][C@@H]1C[C@H](O)C=[NH+]1
0, 11 ± 1, 15 ± 1, 19 ± 1

CNC1CC(=O)CN1 < COC1(C)CN=CN1 < COC1=CC(N)NC1 < C=C(CNC=N)OC < CO[C@@]12CN[C@@H](C1)N2 < COC1(CN)CC=N1 < CO[C@@]12[CH-][C@@H](N1)[NH2+]C2
0, 1 ± 1, 13 ± 1, 16 ± 1, 30 ± 1, 31 ± 1, 101 ± 1

C=NOC1CNC=N1 ≈ O/N=C/C1N=CCN1 < O=NCC1N=CCN1 < NC/C=N\C=C\N=O < N=CC/N=C\CN=O < [O-]NCC1N=CC=[NH+]1 < [O-]NCC1=[NH+]CC=N1
0, 0, 15 ± 1, 28 ± 1, 32 ± 1, 35 ± 2, 37 ± 2

C1N=NNC12CO2 < C=COCN=[N+]=[N-] < [N-]=[N+]=NCC1CO1 < N=N/N=C\C1CO1 < C1ON=NN2CC12
0, 3 ± 1, 10 ± 1, 22 ± 1, 38 ± 1

[N-]=[N+]=NCCl < N=N/N=C\Cl < C=N/N=N\Cl
0, 14 ± 1, 29 ± 1

OC1=CC(O)C=C1 < C=CC(O)C=C=O < C[C@@H]1C(=C=O)[C@H]1O < C=CC(O)C#CO < C[C@@H]1O[C@H]1C#CO
0, 13 ± 1, 25 ± 1, 44 ± 1, 50 ± 1